Calculated reaction energies (gas phase, no zero-point energy; reactants and products apart; closed-shell steps only; ±0.6 kcal/mol)

Start: C[C@@H]1[C@@H](O)[C@@](C)(O)[C@@]1(C)F
- CC1=C(C)[C@](C)(O)[C@@H]1O.F: reaction energy +16.4 kcal/mol
- C=C1[C@H](O)[C@@H](C)[C@]1(C)F.O: reaction energy +21.0 kcal/mol
- CC[C@](C)(F)[C@](C)(O)C=O: reaction energy -8.2 kcal/mol

* * *

Start: O[C@@H](F)[C@@]1(Cl)CCS1
- F.O=CC1(Cl)CCS1: reaction energy +11.5 kcal/mol

* * *

Start: C[C@@]1(C(=O)Cl)CO[C@H](CCl)O1
- C=C1COC(CCl)O1.Cl.[C-]#[O+]: reaction energy +27.2 kcal/mol
- CC(O)(CO/C=C/Cl)C(=O)Cl: reaction energy +15.4 kcal/mol
- C=C1OCC(C)(C(=O)Cl)O1.Cl: reaction energy +14.0 kcal/mol
- C=C(COC(O)CCl)C(=O)Cl: reaction energy +8.6 kcal/mol
- CC(CO)(O/C=C/Cl)C(=O)Cl: reaction energy +18.7 kcal/mol
- C=C(C)OC(CCl)OC(=O)Cl: reaction energy +5.4 kcal/mol
- C[C@@]12CO[C@@H](O1)[C@H](Cl)[C@]2(O)Cl: reaction energy +4.9 kcal/mol
- CC(C)(OC(=O)CCl)C(=O)Cl: reaction energy -16.5 kcal/mol

* * *

Start: Cc1coc(=N)o1.FC1BC1
- Cc1c[o+]([BH-]2CC2F)c(=N)o1: reaction energy -13.0 kcal/mol

* * *

Start: C=CCC(=S)S.O=C(O)N1C=NN1
- C=CCC(=S)SC1NNN1C(=O)O: reaction energy -11.8 kcal/mol
- O=C(O)N1N=NC1CCCC(=S)S: reaction energy -34.6 kcal/mol
- CC(CC(=S)S)OC(=O)N1C=NN1: reaction energy -20.1 kcal/mol
- O=C(OCCCC(=S)S)N1C=NN1: reaction energy -16.9 kcal/mol
- C=CCC(S)SOC(=O)N1C=NN1: reaction energy +4.3 kcal/mol

* * *

Start: C=C(C)P1OS1.SN1CCOC1
- CC(C)(SN1CCOC1)P1OS1: reaction energy -24.2 kcal/mol

* * *

Start: C=NC(C)(C=O)C1=NC1
- C/C(C=O)=N/CCC#N: reaction energy -43.3 kcal/mol
- C#N.C/C(C=O)=C1/CN1: reaction energy -2.4 kcal/mol
- C#N.C/C(=C/O)C1=NC1: reaction energy -2.0 kcal/mol
- [C-]#[N+]CC(C)(C=O)N=C: reaction energy -18.1 kcal/mol
- C=N/C(C)=C1C=N/1.C=O: reaction energy +39.6 kcal/mol

* * *

Start: O=C[C@@]12CC[C@]1(P)C2
- O/C=C1/CCC(=P)C1: reaction energy -15.5 kcal/mol
- O/C=C1\CC=C(P)C1: reaction energy -16.1 kcal/mol
- C=C(P)CC(=C)C=O: reaction energy -7.4 kcal/mol
- CC1(P)CCC1=C=O: reaction energy +0.3 kcal/mol

* * *

Start: CC1CCC=NC1=N
- CC(C#N)CCC=N: reaction energy +4.7 kcal/mol
- CC1CC=CN=C1N: reaction energy -2.9 kcal/mol
- N[C@@]12C[C@@H]1CCC=N2: reaction energy +16.9 kcal/mol
- C=CCCCN=C=N: reaction energy +22.6 kcal/mol
- CC12CCCN=C1N2: reaction energy +45.2 kcal/mol
- C/C=C/CCN=C=N: reaction energy +20.5 kcal/mol
- CC1=C([NH-])[NH+]=CCC1: reaction energy +43.6 kcal/mol
- CCCC/C=N\C#N: reaction energy +12.8 kcal/mol

* * *

Start: C[C@@H]1[C@H]2[C@H](C#N)CO[C@]21C
- C/C=C1\[C@H](C#N)CO[C@H]1C: reaction energy -8.0 kcal/mol

* * *

Start: CC(CC=N)ON
- C[C@@H]1C[C@@H](N)NO1: reaction energy -12.5 kcal/mol
- C/C=C/C=N.NO: reaction energy +14.1 kcal/mol
- C=CCC=N.NO: reaction energy +20.2 kcal/mol

* * *

Start: CC[SiH](C#N)C#CF
- C=C.N#C[SiH]=C=CF: reaction energy +45.9 kcal/mol
- N#C[SiH]1C=C(F)CC1: reaction energy -42.6 kcal/mol
- CC[Si]1(C#N)C=C1F: reaction energy -5.0 kcal/mol